Computed reactions, easiest found (gas phase, electronic energies; products apart; closed-shell steps only; from a machine-learned potential)

reaction, barrier, reaction energy (kcal/mol)
N#C[C@@H]1C[C@@H]2CCC[C@H]1C2 >> N=C=CCC1CC=CCC1  70.5 ± 0.7  +40.9 ± 0.7
N#C[C@@H]1C[C@@H]2CCC[C@H]1C2 >> N=C1[C@H]2C[C@@H]3C[C@H](C2)[C@H]1C3  96.1 ± 0.7  +4.1 ± 0.7
N#C[C@@H]1C[C@@H]2CCC[C@H]1C2 >> [C]1N[C@@H]2CC[C@H]3C[C@@H]2C[C@@H]13  105.9 ± 2.1  +51.4 ± 0.7
FC[C@@H]1C[C@H]2CCC[C@@H]1C2 >> C=C1C[C@H]2CCC[C@@H]1C2.F  63.1 ± 0.7  +11.6 ± 0.7
CC(=O)N[C@@H]1C[C@H]2CCC[C@@H]1C2 >> C=C(O)N[C@@H]1C[C@H]2CCC[C@@H]1C2  71.9 ± 0.8  +26.6 ± 0.8
CC(=O)N[C@@H]1C[C@H]2CCC[C@@H]1C2 >> C.O=C=N[C@@H]1C[C@H]2CCC[C@@H]1C2  85.9 ± 0.8  +15.8 ± 0.8
CC(=O)N[C@@H]1C[C@H]2CCC[C@@H]1C2 >> CC(=O)/N=C/CC1CCCCC1  90.6 ± 0.9  +19.4 ± 0.8
CC(=O)N[C@@H]1C[C@H]2CCC[C@@H]1C2 >> CC(=O)/N=C/[C@@H]1CCC[C@H](C)C1  100.4 ± 0.8  +17.1 ± 0.8
CC(=O)N[C@@H]1C[C@H]2CCC[C@@H]1C2 >> CC(=O)N/C=C/C1CCCCC1  124.0 ± 0.9  +12.0 ± 0.8
CC(=O)C[C@@H]1C[C@H]2CCC[C@@H]1C2 >> C.O=C=C[C@@H]1C[C@H]2CCC[C@@H]1C2  95.0 ± 0.5  +26.9 ± 0.5
CC(=O)C[C@@H]1C[C@H]2CCC[C@@H]1C2 >> CC(=O)/C=C/[C@@H]1CCC[C@H](C)C1  97.8 ± 0.5  +9.9 ± 0.5
CC(=O)C[C@@H]1C[C@H]2CCC[C@@H]1C2 >> CC(=O)C/C=C/C1CCCCC1  122.8 ± 0.6  +14.0 ± 0.5
O=C(O)C[C@@H]1C[C@H]2CCC[C@@H]1C2 >> C[C@@H]1C[C@H]2CCC[C@@H]1C2.O=C=O  75.9 ± 0.5  -4.0 ± 0.5
O=C(O)C[C@@H]1C[C@H]2CCC[C@@H]1C2 >> O.O=C=C[C@@H]1C[C@H]2CCC[C@@H]1C2  78.9 ± 0.5  +38.8 ± 0.5
CS(=O)(=O)[C@@H]1C[C@@H]2CCC[C@H]1C2 >> CS(=O)(O)=C1CC2CCCC1C2  74.7 ± 0.8  +48.3 ± 0.8
CS(=O)(=O)[C@@H]1C[C@@H]2CCC[C@H]1C2 >> CS(=O)(O)=CCC1CC=CCC1  83.7 ± 0.8  +60.7 ± 0.8
C1C[C@@H]2C[C@H](C1)[C@@H](C1CC1)C2 >> CC/C=C1/C[C@@H]2CCC[C@H]1C2  76.5 ± 2.0  -9.1 ± 0.4
C1C[C@@H]2C[C@H](C1)[C@@H](C1CC1)C2 >> C/C=C\[C@H]1C[C@@H]2CCC[C@H]1C2  105.1 ± 2.2  -6.5 ± 0.5
C#C[C@@H]1C[C@H]2CCC[C@@H]1C2 >> C=C1[C@@H]2[C@H]3CCC[C@H](C3)[C@H]12  103.9 ± 0.5  +2.6 ± 0.4
C#C[C@@H]1C[C@H]2CCC[C@@H]1C2 >> C#CCCC1CC=CCC1  104.9 ± 0.5  +13.5 ± 0.4